Calculated reaction energies (gas phase, electronic energies; reactants and products apart; from a machine-learned potential)

Start: OC12CN1C2
  C=NC(=C)O   ΔE -131 ± 2 kJ/mol
  O=C1CNC1   ΔE -121 ± 1 kJ/mol
  O=C1C=NC1.[H][H]   ΔE +13 ± 1 kJ/mol  (loss of hydrogen)
  C=NCC=O   ΔE -129 ± 2 kJ/mol
  CN1CC1=O   ΔE -77 ± 1 kJ/mol


Start: CCC(=[NH2+])[BH2-]S.NC1=CNOC1
  CC/C([BH2-]S)=[NH+]/[C@H]1NOC[C@@H]1N   ΔE -72 ± 4 kJ/mol  (addition)


Start: CCCC(C)=C=C(F)N=O
  CCC1C(C)=C1/C(F)=N\O   ΔE -13 ± 3 kJ/mol
  CCCC1=C(/C(F)=N\O)C1   ΔE -3 ± 3 kJ/mol
  C=CC.CC#CC(F)N=O   ΔE +117 ± 3 kJ/mol  (loss of propene)
  C=C(C#CN=O)CCC.F   ΔE +84 ± 3 kJ/mol  (loss of hydrogen fluoride)


Start: C=NC(CN(C)O)SC
  C/N=C/CN(C)O.C=S   ΔE +98 ± 3 kJ/mol
  C=NCC(N=C)SC.O   ΔE -80 ± 3 kJ/mol  (loss of water)
  C=NC(C[N+](=C)[O-])SC.[H][H]   ΔE +129 ± 3 kJ/mol  (loss of hydrogen)